Calculated reactions, lowest barriers found (gas phase, electronic energies; reactants and products apart; closed-shell steps only)

{"reactant": "C=CCC1CO1.Nc1ccccc1", "reactions_kcal_mol": [{"product": "C[C@H](C[C@H]1CO1)[C@@H]1C=CC=CC1=N", "barrier": 44, "reaction_energy": 2, "error": 1, "type": "addition"}, {"product": "C=CC[C@H]1O[C@@H]1[C@H]1C=CCC=C1N", "barrier": 74, "reaction_energy": 7, "error": 1, "type": "addition"}]}

* * *

{"reactant": "B.N#Cc1ccc(C2CO2)cc1", "reactions_kcal_mol": [{"product": "B[C@H]1C=C(C#N)C=C[C@@H]1[C@H]1CO1", "barrier": 11, "reaction_energy": 4, "error": 1, "type": "addition"}, {"product": "N#CC1=C[C@H]2[BH2-][O+]3C[C@@H]3C2=CC1", "barrier": 37, "reaction_energy": -14, "error": 1}, {"product": "B[C@@]1(C#N)C=C[C@H]([C@H]2CO2)C=C1", "barrier": 40, "reaction_energy": 4, "error": 1, "type": "addition"}, {"product": "B[C@@]1([C@H]2CO2)C=C[C@H](C#N)C=C1", "barrier": 44, "reaction_energy": 6, "error": 1, "type": "addition"}, {"product": "B[C@H]1C=C([C@@H]2CO2)C=CC1=C=N", "barrier": 53, "reaction_energy": 21, "error": 1, "type": "addition"}]}

* * *

{"reactant": "C#CC1CO1.FB(F)F", "reactions_kcal_mol": [{"product": "F.FB(F)C#CC1CO1", "barrier": 48, "reaction_energy": 23, "error": 1}, {"product": "C#CC([O+]=C)[B-](F)(F)F", "barrier": 52, "reaction_energy": 24, "error": 1}]}

* * *

{"reactant": "FB(F)F.FC(F)(F)C1CO1", "reactions_kcal_mol": [{"product": "FCC(OB(F)F)C(F)(F)F", "barrier": 35, "reaction_energy": -21, "error": 1}, {"product": "C=[O+]C([B-](F)(F)F)C(F)(F)F", "barrier": 56, "reaction_energy": 27, "error": 1}, {"product": "F.FB(F)[C@H]1O[C@@H]1C(F)(F)F", "barrier": 63, "reaction_energy": 32, "error": 1}, {"product": "FBF.FC(F)(F)C1(F)CO1", "barrier": 99, "reaction_energy": 49, "error": 1}]}

* * *

{"reactant": "CCC1CO1.FB(F)F", "reactions_kcal_mol": [{"product": "CC/C=[O+]/C[B-](F)(F)F", "barrier": 42, "reaction_energy": 15, "error": 1}, {"product": "CCC1(B(F)F)CO1.F", "barrier": 60, "reaction_energy": 32, "error": 1}, {"product": "F.FB(F)CCC1CO1", "barrier": 61, "reaction_energy": 31, "error": 1}, {"product": "C[C@H](B(F)F)[C@H]1CO1.F", "barrier": 63, "reaction_energy": 32, "error": 1}, {"product": "C=CC.C=[O+][B-](F)(F)F", "barrier": 85, "reaction_energy": 1, "error": 1}]}

* * *

{"reactant": "C1=CCC=C1.CC1CO1", "reactions_kcal_mol": [{"product": "C[C@]1([C@H]2C=CCC2)CO1", "barrier": 53, "reaction_energy": -23, "error": 1, "type": "addition"}, {"product": "C[C@]1([C@@H]2C=CCC2)CO1", "barrier": 54, "reaction_energy": -22, "error": 1, "type": "addition"}, {"product": "C1=C[C@H](C[C@@H]2CO2)CC1", "barrier": 56, "reaction_energy": -18, "error": 2, "type": "addition"}, {"product": "C1=C[C@H](C[C@H]2CO2)CC1", "barrier": 59, "reaction_energy": -18, "error": 1, "type": "addition"}, {"product": "C[C@H]1C[C@H]2C=C[C@H](C2)O1", "barrier": 60, "reaction_energy": -34, "error": 1}, {"product": "C[C@H]1CO[C@H]2C=C[C@@H]1C2", "barrier": 62, "reaction_energy": -37, "error": 1}]}

* * *

{"reactant": "C1=CCC=C1.C1O[C@H]1[C@H]1CO1", "reactions_kcal_mol": [{"product": "C1=C[C@H]2C[C@@H]1CO[C@H]2[C@H]1CO1", "barrier": 67, "reaction_energy": -38, "error": 1}]}

* * *

{"reactant": "C1=CCC=C1.[SiH3]C1CO1", "reactions_kcal_mol": [{"product": "C1=C[C@H]([SiH2][C@H]2CO2)CC1", "barrier": 28, "reaction_energy": -26, "error": 1, "type": "addition"}, {"product": "C1=C[C@H]([SiH2][C@@H]2CO2)CC1", "barrier": 29, "reaction_energy": -26, "error": 1, "type": "addition"}, {"product": "[SiH3][C@]1([C@@H]2C=CCC2)CO1", "barrier": 50, "reaction_energy": -23, "error": 1, "type": "addition"}, {"product": "[SiH3][C@H]1O[C@H]1[C@@H]1C=CCC1", "barrier": 55, "reaction_energy": -22, "error": 1, "type": "addition"}, {"product": "[SiH3][C@H]1O[C@H]1[C@H]1C=CCC1", "barrier": 55, "reaction_energy": -22, "error": 1, "type": "addition"}, {"product": "[SiH3][C@H]1CO[C@H]2C=C[C@@H]1C2", "barrier": 59, "reaction_energy": -40, "error": 2}, {"product": "[SiH3][C@H]1C[C@H]2C=C[C@H](C2)O1", "barrier": 62, "reaction_energy": -34, "error": 2}]}